Calculated barriers (gas phase, no zero-point energy; relative to separate molecules; from a machine-learned potential)

O=Cc1ccc(C(F)(F)F)cc1.S
1. O/C=C1/C=CC(C(F)(F)F)=CC1S; barrier 33.0 ± 0.9 kcal/mol
2. OC(S)c1ccc(C(F)(F)F)cc1; barrier 34.7 ± 0.9 kcal/mol
3. O=C[C@H]1C=C[C@@](S)(C(F)(F)F)C=C1; barrier 54.0 ± 0.9 kcal/mol
4. O=CC1=CC=C(C(F)(F)F)C(S)C1; barrier 59.1 ± 2.2 kcal/mol
5. O=CC1=CC=C(C(F)(F)F)CC1S; barrier 60.0 ± 0.9 kcal/mol
6. O=CC1(S)C=CC(C(F)(F)F)=CC1; barrier 60.7 ± 2.2 kcal/mol


C=CCC=O.S
1. C=CCC(O)S; barrier 35.9 ± 0.4 kcal/mol
2. CC(S)CC=O; barrier 48.7 ± 0.4 kcal/mol


NC(=O)C=O.S
1. [NH2+]=C(O)C([O-])S; barrier 21.8 ± 0.4 kcal/mol
2. NC(=O)C(O)S; barrier 36.6 ± 0.4 kcal/mol
3. N[C@@]1(S)O[C@@H]1O; barrier 42.0 ± 0.5 kcal/mol


BO.O=COC(F)(F)F
1. BOC(O)OC(F)(F)F; barrier 19.8 ± 0.6 kcal/mol
2. OBOCOC(F)(F)F; barrier 21.7 ± 0.6 kcal/mol
3. C=O.OBOC(F)(F)F; barrier 25.8 ± 0.6 kcal/mol
4. BOC=O.OC(F)(F)F; barrier 38.1 ± 0.6 kcal/mol


BO.O=CC(=O)O
1. O=CC(O)OBO; barrier 16.1 ± 0.5 kcal/mol
2. O=CC(=O)OBO.[H][H]; barrier 32.4 ± 0.5 kcal/mol
3. BOC(O)(O)C=O; barrier 40.0 ± 0.5 kcal/mol
4. BOC(O)C(=O)O; barrier 40.1 ± 0.5 kcal/mol
5. OBOC=C(O)O; barrier 44.6 ± 2.1 kcal/mol


BO.O=CC(F)F
1. OBOCC(F)F; barrier 15.2 ± 0.5 kcal/mol
2. BOC(O)C(F)F; barrier 19.7 ± 0.5 kcal/mol
3. O=C(BO)C(F)F.[H][H]; barrier 42.1 ± 0.5 kcal/mol
4. O=CC(F)(F)BO.[H][H]; barrier 48.2 ± 0.5 kcal/mol


BO.CS(=O)C=O
1. BOC=O.CSO; barrier 15.3 ± 0.5 kcal/mol


BO.O=CB(O)O
1. OBOCB(O)O; barrier 18.6 ± 0.5 kcal/mol
2. O=CB(O)O[BH2-][OH2+]; barrier 21.8 ± 0.5 kcal/mol
3. O=CB(O)OBO.[H][H]; barrier 29.2 ± 0.5 kcal/mol
4. O=C(BO)B(O)O.[H][H]; barrier 45.8 ± 0.5 kcal/mol


BO.O=Cc1ccncc1
1. OBOCc1ccncc1; barrier 15.2 ± 0.7 kcal/mol
2. OBO/C=C1/C=CN=CC1; barrier 21.8 ± 0.8 kcal/mol
3. O=CC1=CCN=CC1BO; barrier 37.1 ± 0.7 kcal/mol
4. O=CC1=CC(BO)N=CC1; barrier 38.7 ± 0.7 kcal/mol


BO.NC(=O)C=O
1. [NH2+]=C(CO)OB[O-]; barrier 9.8 ± 0.5 kcal/mol
2. N=C(CO)OBO; barrier 11.1 ± 0.5 kcal/mol
3. NC(=O)COBO; barrier 14.6 ± 0.5 kcal/mol
4. NC1(C=O)O[BH2-][OH+]1; barrier 17.1 ± 0.5 kcal/mol
5. BOC(O)C(N)=O; barrier 18.8 ± 0.5 kcal/mol


BO.C=O
1. COBO; barrier 14.7 ± 0.3 kcal/mol
2. BOCO; barrier 17.3 ± 0.3 kcal/mol
3. BOC=O.[H][H]; barrier 70.1 ± 0.3 kcal/mol


BO.C#CCC=O
1. C#CCCOBO; barrier 16.0 ± 0.5 kcal/mol
2. BOC(O)CC#C; barrier 16.1 ± 0.5 kcal/mol
3. C=C(BO)CC=O; barrier 16.5 ± 0.5 kcal/mol
4. C=C1CC1OBO; barrier 22.4 ± 0.5 kcal/mol